Lowest calculated barriers found (electronic energies, gas phase; products apart; from a machine-learned potential, ±3 kJ/mol)

reactant: CC(=O)NCOC(=O)/C=C\B(O)O
product: C=NC(C)=O.O=C(O)/C=C\B(O)O
reaction energy: 136 kJ/mol
barrier: 153 kJ/mol

reactant: CC(=O)NCOC(=O)/C=C\B(O)O
product: CC(=O)NCO.O=C1C=CB(O)O1
reaction energy: 77 kJ/mol
barrier: 243 kJ/mol

reactant: CC(=O)NCOC(=O)/C=C\B(O)O
product: CC(=O)NCOC(O)=C=CB(O)O
reaction energy: 206 kJ/mol
barrier: 365 kJ/mol

reactant: CC(=O)NCOC(=O)/C=C\B(O)O
product: C.O=C=NCOC(=O)/C=C\B(O)O
reaction energy: 87 kJ/mol
barrier: 404 kJ/mol

reactant: CC(=O)NCOC(=O)/C=C\B(O)O
product: C[C]O.N=COC(=O)/C=C\B(O)O
reaction energy: 377 kJ/mol
barrier: 487 kJ/mol

reactant: O=C(/C=C/F)OCO
product: C=O.O=C(O)/C=C/F
reaction energy: 69 kJ/mol
barrier: 100 kJ/mol

reactant: O=C(/C=C/F)OCO
product: O=C=CCF.O=CO
reaction energy: 61 kJ/mol
barrier: 269 kJ/mol

reactant: O=C(/C=C/F)OCO
product: O=C1CC(F)OCO1
reaction energy: -41 kJ/mol
barrier: 274 kJ/mol

reactant: O=C(/C=C/F)OCO
product: OCOC(O)=C=CF
reaction energy: 191 kJ/mol
barrier: 318 kJ/mol

reactant: COCOC(=O)/C=C\C(F)F
product: COCO/C(O)=C/C=C(F)F
reaction energy: 97 kJ/mol
barrier: 219 kJ/mol

reactant: COCOC(=O)/C=C\C(F)F
product: COC=O.O=C=CCC(F)F
reaction energy: 35 kJ/mol
barrier: 253 kJ/mol

reactant: COCOC(=O)/C=C\C(F)F
product: COCO.O=C=CC=C(F)F
reaction energy: 162 kJ/mol
barrier: 304 kJ/mol

reactant: COCOC(=O)/C=C\C(F)F
product: COCOC(=O)C1CC1(F)F
reaction energy: 44 kJ/mol
barrier: 329 kJ/mol